Loss of hydrogen fluoride, calculated reaction energy (gas phase, no zero-point energy; products apart; closed-shell steps only)

reaction energy in kcal/mol
- CCC(Cl)(CC)CF → CC[C@@]1(Cl)C[C@@H]1C.F: 20 ± 1
- F[C@@H]1C[C@H]2C=C[C@@H](C1)S2 → C1=C[C@@H]2C=C[C@H](C1)S2.F: 15 ± 1
- CC1(F)CPCOC1=S → C=C1CPCOC1=S.F: 15 ± 1
- C#CC(Cl)/C=C(\F)CC → C#CC(Cl)C=C=CC.F: 27 ± 1
- CCSC(F)[SiH2]C → CCS/C=[SiH]/C.F: 25 ± 1
- F[C@@H]1NC[C@@H]2C[C@@H]21 → C1=NC[C@@H]2C[C@H]12.F: 9 ± 1
- CC(N)(F)N=O → CC(=N)N=O.F: 13 ± 2
- C/C(F)=N/C(C=O)=C\O → C=C=N/C(C=O)=C\O.F: 30 ± 1
- C[C@@](N)(O)[C@@H](O)F → CC(N)(O)C=O.F: 15 ± 1
- C=C1NCN(N)C1(N)F → C=C1NCN(N)C1=N.F: 4 ± 1